Calculated barriers (gas phase, electronic energies; relative to separate molecules; closed-shell steps only; from a machine-learned potential)

reaction, barrier (eV)
C=NNSCC.O=C=C1CC=N1>>CCS/[NH+]=N\CC1CC(=C=O)[N-]1  0.99 ± 0.09
C=NNSCC.O=C=C1CC=N1>>CCSNN1CC(=O)C2=NC1C2  1.04 ± 0.04
C=NNSCC.O=C=C1CC=N1>>CCS/[NH+]=N/CC1CC(=C=O)[N-]1  1.08 ± 0.04
C=C(O)[C@@]1(N)C[C@@]1(C)N>>CC1(N)CC(N)=C(O)C1  1.82 ± 0.09
C=C(O)[C@@]1(N)C[C@@]1(C)N>>C=C(N)C/C(N)=C(\C)O  1.83 ± 0.03
C=C(O)[C@@]1(N)C[C@@]1(C)N>>CC(=O)[C@@]1(N)C[C@@]1(C)N  2.49 ± 0.03
C=C(O)[C@@]1(N)C[C@@]1(C)N>>C[C@]1(O)C[C@@](C)(N)C1=N  2.52 ± 0.03
O=C(Br)[C@@H]1N2C[C@@]12P>>C=N/C(P)=C/C(=O)Br  1.66 ± 0.02
O=C(Br)[C@@H]1N2C[C@@]12P>>Br.O=C=C1N2CC12P  2.19 ± 0.03
O=C(Br)[C@@H]1N2C[C@@]12P>>O=C(Br)C1NCC1=P  2.28 ± 0.03
O=C(Br)[C@@H]1N2C[C@@]12P>>O=C[C@@H]1N2C[C@@]12PBr  2.93 ± 0.03
O=C(Br)[C@@H]1N2C[C@@]12P>>C=NC(C=P)C(=O)Br  3.28 ± 0.02
C=C(CO)CCOCC>>C=CC(=C)CO.CCO  3.01 ± 0.02
C=C(CO)CCOCC>>CCOCCC1(C)CO1  3.03 ± 0.02
C=C(CO)CCOCC>>CCOCC[C@@H]1C[C@@H]1O  3.54 ± 0.02
C=C(CO)CCOCC>>C[C@@H]1OCC[C@]1(C)CO  4.02 ± 0.02
C=C(CO)CCOCC>>C[C@@H]1C[C@@H](CO)CCO1  4.45 ± 0.02
C=C(CO)CCOCC>>OCC1CCCOCC1  4.51 ± 0.02
FC(F)=C1C2CN12>>C=CN=C=C(F)F  1.15 ± 0.09
FC(F)=C1C2CN12>>FC(F)=C1[C-]2C[NH+]12  2.37 ± 0.02
FC(F)=C1C2CN12>>FC(F)C1=CC=N1  2.79 ± 0.02
C[Si](C)(P)N(CO)C(N)=O>>C=O.C[Si](C)(P)/N=C(\N)O  1.44 ± 0.03
C[Si](C)(P)N(CO)C(N)=O>>C[Si](C)(P)OC/N=C(/N)O  1.82 ± 0.03
C[Si](C)(P)N(CO)C(N)=O>>C[Si](C)(P)N(CO)C(=N)O  2.12 ± 0.03
C[Si](C)(P)N(CO)C(N)=O>>C=O.C[Si](C)(P)NC(N)=O  2.24 ± 0.03
C[Si](C)(P)N(CO)C(N)=O>>C[Si](C)(P)[NH+](CO)C(=N)[O-]  2.28 ± 0.03
C[Si](C)(P)N(CO)C(N)=O>>C=N[Si](C)(C)P.NC(=O)O  3.07 ± 0.03
C/C=C(\O)N=S.CSc1nc(Br)co1>>CSC1=N[C@@]2(Br)[C@@H](O1)SN=C(O)[C@@H]2C  0.43 ± 0.10
C/C=C(\O)N=S.CSc1nc(Br)co1>>CSC1=N[C@@]2(Br)SN=C(O)[C@H](C)[C@H]2O1  0.57 ± 0.10
C[C@@H]1NB([C@](C)(F)N=O)C1=O>>C=C(F)B1NC(C)C1=O.N=O  2.12 ± 0.03
C[C@@H]1NB([C@](C)(F)N=O)C1=O>>C=CC(=O)B(N)C(C)(F)N=O  3.11 ± 0.03
C[C@@H]1NB([C@](C)(F)N=O)C1=O>>C[C@@H]1N2B([C@](C)(F)N=O)[C@@]12O  3.94 ± 0.03
C[C@@H]1NB([C@](C)(F)N=O)C1=O>>CC(F)(N=O)[B-]12NC1(C)C2=[OH+]  3.98 ± 0.03
CC#CC1(Cl)CC1>>C=C(C#CC)CCl  2.53 ± 0.09
CC#CC1(Cl)CC1>>CC(Cl)=C=C1CC1  2.67 ± 0.02
CC#CC1(Cl)CC1>>C=C=C=C1CC1.Cl  2.75 ± 0.02
CC#CC1(Cl)CC1>>CC#CC1=CC1.Cl  2.89 ± 0.02
CC#CC1(Cl)CC1>>C=C=C=C(Cl)CC  3.31 ± 0.02
CC1ON[SiH2]1.O=C=C=NO>>CC1ON[SiH2]/C(=N/O)C1=O  0.33 ± 0.03
CC1ON[SiH2]1.O=C=C=NO>>CC1ON[SiH2]OC1=C=NO  1.42 ± 0.03
C=C1[C@@H](C)S[C@@H]1N>>C=C(C=N)C(C)S  1.62 ± 0.02
C=C1[C@@H](C)S[C@@H]1N>>C=C=CN.CC=S  2.28 ± 0.02
C=C1[C@@H](C)S[C@@H]1N>>C[C@H]1S[C@@]1(C)C=N  2.46 ± 0.02
C=C1[C@@H](C)S[C@@H]1N>>C=C=CC.NC=S  2.80 ± 0.09
C=C1[C@@H](C)S[C@@H]1N>>CC(=S)/C(C)=C/N  3.01 ± 0.03
C=C(C#CN)O/C=N/OC>>CO/N=C/OC(C)=C=C=N  2.63 ± 0.03
C=C(C#CN)O/C=N/OC>>C=C1OCN(OC)C1=C=N  3.24 ± 0.03